Loss of acetylene, calculated (gas phase, no zero-point energy; products apart; closed-shell steps only)

(barrier, reaction energy; kcal/mol)
C=CP1CC(N)CC1=C>>C#C.CC1=PCC(N)C1  61.4 ± 0.6  +37.1 ± 0.6
C=COC(=S)C(=C)CC>>C#C.C=C(CC)C(O)=S  81.5 ± 0.7  +28.1 ± 0.6
C=CC/N=C(/C)CS>>C#C.C=NC(C)CS  73.7 ± 0.6  +40.4 ± 0.6
C#CC1(C)CC1>>C#C.C=C1CC1  119.3 ± 0.3  +40.7 ± 0.2
C=CN/C(Cl)=C(/Cl)C=C>>C#C.C=CC(Cl)C(=N)Cl  73.7 ± 0.6  +34.0 ± 0.6